Computed reactions, easiest found (gas phase, no zero-point energy; products apart; closed-shell steps only; machine-learned potential, ±0.6 kcal/mol)

Reactant: C#CC[C@@H](O)[C@H](O)F
Product: C#CCC(O)C=O.F
Reaction energy: +13 kcal/mol
Barrier: 48 kcal/mol

Reactant: C#CC[C@@H](O)[C@H](O)F
Product: C=C=C.O=CC(O)F
Reaction energy: +21 kcal/mol
Barrier: 49 kcal/mol

Reactant: C#CC[C@@H](O)[C@H](O)F
Product: C#CC/C(O)=C/O.F
Reaction energy: +18 kcal/mol
Barrier: 60 kcal/mol

Reactant: C#CC[C@@H](O)[C@H](O)F
Product: C=C1C[C@@H](O)[C@@H](F)O1
Reaction energy: -23 kcal/mol
Barrier: 63 kcal/mol

Reactant: C#CC[C@@H](O)[C@H](O)F
Product: C=C1C[C@H]([C@H](O)F)O1
Reaction energy: -7 kcal/mol
Barrier: 79 kcal/mol

Reactant: C#CC[C@@H](O)[C@H](O)F
Product: C#CC/C(O)=C\F.O
Reaction energy: +25 kcal/mol
Barrier: 88 kcal/mol

---

Reactant: C#C[C@@H](O)[C@@H](O)COc1ccccc1
Product: C=C1O[C@@H](COc2ccccc2)[C@@H]1O
Reaction energy: -8 kcal/mol
Barrier: 80 kcal/mol